Calculated reactions, lowest barriers found (gas phase, no zero-point energy; reactants and products apart; closed-shell steps only; from a machine-learned potential)

From C=C=C1OC(C)(C)C(C)(C)O1

| product | reaction energy (kcal/mol) | barrier (kcal/mol) | kind |
|---|---|---|---|
| C=CC(=O)OC(C)(C)C(=C)C | -26.3 ± 0.5 | 44.8 ± 0.5 |  |
| C=C=C(O)OC(C)(C)C(=C)C | 18.3 ± 0.5 | 63.4 ± 0.5 |  |
| C=C(C)[C-]1OC(C)(C)C(C)=[O+]1 | 21.9 ± 2.0 | 97.4 ± 0.5 | [1,4] shift of a group |
| C=C=C(OC(=C)C)OC(C)C | 23.3 ± 0.5 | 112.7 ± 0.5 |  |

From CCC#C[C@@]1([SiH2]O)O[C@]1(C)O

| product | reaction energy (kcal/mol) | barrier (kcal/mol) | kind |
|---|---|---|---|
| CCC#CC(O)([SiH2]O)C(C)=O | -15.6 ± 0.8 | 41.1 ± 0.8 |  |
| C=C(O)OC(=C=CCC)[SiH2]O | 3.8 ± 0.8 | 54.1 ± 0.8 |  |
| C=C(O)C(O)(C#CCC)[SiH2]O | -1.4 ± 0.8 | 56.5 ± 0.8 |  |
| CCC1=C=C([SiH2]O)C(C)(O)O1 | 10.7 ± 0.8 | 60.2 ± 0.8 | [1,3] shift of a group |

From BrCC1C=CN1.N=C1NNCO1

| product | reaction energy (kcal/mol) | barrier (kcal/mol) | kind |
|---|---|---|---|
| BrC[C@@H]1C[C@@H](NC2=NNCO2)N1 | -32.0 ± 0.8 | 22.3 ± 0.8 | addition |
| N=C1OCNN1[C@@H]1C[C@H](CBr)N1 | -27.3 ± 0.8 | 32.1 ± 0.8 | addition |
| N[C@@]1([C@H]2C=N[C@@H]2CBr)NNCO1 | -22.9 ± 0.8 | 33.1 ± 0.8 | addition |
| BrC[C@@H]1NC[C@H]1NC1=NNCO1 | -28.1 ± 0.8 | 37.0 ± 0.8 | addition |

From CC1=C(Cl)C(O)C1

| product | reaction energy (kcal/mol) | barrier (kcal/mol) | kind |
|---|---|---|---|
| C=C(C)/C(Cl)=C/O | -10.4 ± 0.5 | 28.4 ± 0.5 | ring opening |
| C/C(=C\Cl)CC=O | -11.8 ± 0.5 | 73.9 ± 0.5 |  |
| CC(C)=C(Cl)C=O | -14.3 ± 0.5 | 78.5 ± 0.5 |  |
| C[C@@H]1C[C@H]2O[C@@]12Cl | 15.3 ± 0.5 | 78.8 ± 0.5 |  |
| C=C1CC=C1Cl.O | 17.2 ± 0.5 | 79.1 ± 0.5 | loss of water |
| CC1=C(C(O)Cl)C1 | 25.0 ± 0.5 | 79.3 ± 0.5 |  |

From CCOC(=S)C(F)[SiH2]N

| product | reaction energy (kcal/mol) | barrier (kcal/mol) | kind |
|---|---|---|---|
| CCOC1=CS1.N[SiH2]F | 18.1 ± 0.6 | 34.2 ± 0.6 |  |
| CCO[SiH2]N.FC=C=S | 16.0 ± 0.6 | 36.3 ± 0.6 |  |
| CCOC(=S)C[SiH](N)F | -65.7 ± 0.6 | 50.0 ± 0.6 |  |
| CCO[Si@@H](N)[C@@H](F)C=S | -25.1 ± 0.6 | 57.7 ± 0.6 |  |
| CC=O.N[SiH2]C(F)C=S | 22.1 ± 0.6 | 74.2 ± 0.7 | loss of acetaldehyde |

From CN1OO/C1=N\C#CF.N=NC1CO1

| product | reaction energy (kcal/mol) | barrier (kcal/mol) | kind |
|---|---|---|---|
| CN1OO[C@@]1(N=C=CF)/N=N\[C@@H]1CO1 | -18.5 ± 1.0 | 42.7 ± 1.0 | addition |